Lowest calculated barriers found (electronic energies, gas phase; reactants and products apart; machine-learned potential)

reactant: CCN1C=C1
product: C1=NC1.C=C
barrier: 1.44 ± 0.02 eV
reaction energy: -0.46 ± 0.02 eV

reactant: CCN1C=C1
product: C/C=[N+]1\[CH-]C1
barrier: 2.15 ± 0.02 eV
reaction energy: -0.01 ± 0.02 eV

reactant: CCN1C=C1
product: C/C=[N+]1/[CH-]C1
barrier: 2.19 ± 0.02 eV
reaction energy: 0.04 ± 0.02 eV

reactant: CCN1C=C1
product: CCC1C=N1
barrier: 2.51 ± 0.09 eV
reaction energy: -1.69 ± 0.02 eV

* * *

reactant: C=NC(CC)B(C)OC
product: CC/C=N\CB(C)OC
barrier: 1.80 ± 0.03 eV
reaction energy: -0.08 ± 0.03 eV

reactant: C=NC(CC)B(C)OC
product: C/N=C\B(C)OC.C=C
barrier: 2.52 ± 0.03 eV
reaction energy: 1.24 ± 0.03 eV

* * *

reactant: CC1=CCCCC1S
product: C[C@]12CCCC[C@H]1S2
barrier: 2.28 ± 0.02 eV
reaction energy: -0.06 ± 0.02 eV

reactant: CC1=CCCCC1S
product: CC1=CCCC=C1.S
barrier: 2.34 ± 0.02 eV
reaction energy: 0.85 ± 0.02 eV

reactant: CC1=CCCCC1S
product: C=C.C=C/C(C)=C\S
barrier: 3.18 ± 0.02 eV
reaction energy: 1.95 ± 0.03 eV

reactant: CC1=CCCCC1S
product: CCC/C=C(/C)C=S
barrier: 3.52 ± 0.02 eV
reaction energy: 0.71 ± 0.02 eV

reactant: CC1=CCCCC1S
product: C=CCC(S)C(=C)C
barrier: 4.03 ± 0.09 eV
reaction energy: 1.04 ± 0.02 eV

* * *

reactant: CC(=O)N=S.N/C=C/SC=O
product: CC1=NSOC(S/C=C/N)O1
barrier: 0.14 ± 0.09 eV
reaction energy: -0.96 ± 0.09 eV

reactant: CC(=O)N=S.N/C=C/SC=O
product: CC(=O)NSC(C=N)SC=O
barrier: 0.61 ± 0.09 eV
reaction energy: -1.97 ± 0.09 eV

reactant: CC(=O)N=S.N/C=C/SC=O
product: C=C(N=S)OC(N)CSC=O
barrier: 1.50 ± 0.09 eV
reaction energy: -0.08 ± 0.09 eV

reactant: CC(=O)N=S.N/C=C/SC=O
product: CC(O)(N=S)N/C=C/SC=O
barrier: 1.59 ± 0.09 eV
reaction energy: -0.44 ± 0.09 eV

reactant: CC(=O)N=S.N/C=C/SC=O
product: C=C(N=S)OC(O)S/C=C/N
barrier: 1.72 ± 0.09 eV
reaction energy: 0.42 ± 0.09 eV